Calculated reactions (electronic energies, gas phase; reactants and products apart; closed-shell steps only)

reactant: C[C@@H](CO)[C@@:2](C)([CH2:1]C)[NH:3]N
product: CC(CO)/[C:2](C)=[N:3]\N.C[CH3:1]
bonds: broken C1–C2, N3–H4; formed C1–H4
barrier: 412 ± 3 kJ/mol
reaction energy: +20 ± 3 kJ/mol

reactant: CC[C@:1](NN)([CH3:2])[C@@H:3](C)CO
product: CC/[C:1](NN)=[C:3](/C)CO.[CH4:2]
bonds: broken C1–C2, C3–H4; formed C2–H4
barrier: 479 ± 3 kJ/mol
reaction energy: +63 ± 3 kJ/mol

---

reactant: CC(=O)C1C=[C:2]=C(N=[CH2:1])CC1
product: CC(=O)C1C=[C:2]2C(=N[CH2:1]2)CC1
bonds: formed C1–C2
barrier: 66 ± 3 kJ/mol
reaction energy: -115 ± 3 kJ/mol

reactant: CC(=O)C1C=[C:2]=C(N=[CH2:1])[CH2:3]C1
product: CC(=O)[C@@H]1C=[C:2]2/C(=N/[CH3:1])[C@@H:3]2C1
bonds: broken C3–H4; formed C1–H4, C2–C3
barrier: 248 ± 9 kJ/mol
reaction energy: +76 ± 3 kJ/mol

---

reactant: C[C@@H](P)[S:1][C@:2](C)(N)[OH:3]
product: CC(P)[SH:1].C[C:2](N)=[O:3]
bonds: broken S1–C2, O3–H4; formed S1–H4
barrier: 109 ± 2 kJ/mol
reaction energy: -16 ± 2 kJ/mol

reactant: C[C@@H](P)[S:1][C@@:2](C)(O)[NH2:3]
product: CC(P)[SH:1].C[C:2](O)=[NH:3]
bonds: broken S1–C2, N3–H4; formed S1–H4
barrier: 142 ± 2 kJ/mol
reaction energy: +28 ± 2 kJ/mol

reactant: C[C@@H](P)S[C@:1](C)([NH2:2])[OH:3]
product: CC(P)S[C:1](C)=[O:3].[NH3:2]
bonds: broken C1–N2, O3–H4; formed N2–H4
barrier: 157 ± 2 kJ/mol
reaction energy: -9 ± 2 kJ/mol

reactant: C[C@@H](P)S[C@@:1](N)([CH3:2])[OH:3]
product: CC(P)S[C:1](N)=[CH2:2].[OH2:3]
bonds: broken C1–O3, C2–H4; formed O3–H4
barrier: 258 ± 2 kJ/mol
reaction energy: +62 ± 2 kJ/mol

---

reactant: C[CH2:4][C@@H:3]1CC(=O)[C@@:2]1(O)C=[CH2:1]
product: C/[CH:4]=[CH:3]\CC(=O)/[C:2](O)=C/[CH3:1]
bonds: broken C2–C3, C4–H5; formed C1–H5
barrier: 218 ± 2 kJ/mol
reaction energy: -56 ± 2 kJ/mol

reactant: CC[C@@H]1CC(=O)[C@]1([CH:2]=[CH2:1])[OH:3]
product: CC[C@@H]1CC(=O)[C@@]12[C@H:2]([CH3:1])[O:3]2
bonds: broken O3–H4; formed C1–H4, C2–O3
barrier: 290 ± 2 kJ/mol
reaction energy: +29 ± 2 kJ/mol

---

reactant: CO[C@:1]12C[C@H:2]1C=N2
product: CO[C:1]1=NC=[CH:2]C1
bonds: broken C1–C2
barrier: 64 ± 2 kJ/mol
reaction energy: -243 ± 2 kJ/mol

reactant: CO[C@]12[CH2:1][C@H:2]1C=[N:3]2
product: COC12[CH2:1][N:3]1C=[CH:2]2
bonds: broken C1–C2; formed C1–N3
barrier: 126 ± 2 kJ/mol
reaction energy: +30 ± 2 kJ/mol

reactant: CO[C@:1]12C[C@H:2]1[CH:3]=[N:4]2
product: CO[C:1]1=[CH:2]C1.[CH:3]#[N:4]
bonds: broken C1–N4, C2–C3
barrier: 274 ± 2 kJ/mol
reaction energy: +54 ± 2 kJ/mol

---

reactant: C=[N:1][S:2]N(C)C.C[Si@H:3]1N[C@@H]1F
product: C=[N:1][Si@:3]1(C)N[C@@H]1F.CN(C)[SH:2]
bonds: broken N1–S2, Si3–H4; formed N1–Si3, S2–H4
barrier: 106 ± 3 kJ/mol
reaction energy: -78 ± 3 kJ/mol

reactant: C=NSN(C)[CH3:1].C[Si@@H:2]1[C@@H](F)[NH:3]1
product: C=NSN(C)[CH2:1][Si@H:2](C)[C@@H](F)[NH2:3]
bonds: broken C1–H4, Si2–N3; formed C1–Si2, H4–N3
barrier: 219 ± 3 kJ/mol
reaction energy: -133 ± 3 kJ/mol

---

reactant: C=C=CCC[C:1](COC)([F:2])[SH:3]
product: C=C=CCC[C:1](COC)=[S:3].[FH:2]
bonds: broken C1–F2, S3–H4; formed F2–H4
barrier: 185 ± 3 kJ/mol
reaction energy: +48 ± 3 kJ/mol

reactant: C=C=CCC[C:1](S)([F:2])[CH2:3]OC
product: C=C=CCC/[C:1](S)=[CH:3]\OC.[FH:2]
bonds: broken C1–F2, C3–H4; formed F2–H4
barrier: 243 ± 3 kJ/mol
reaction energy: +46 ± 3 kJ/mol

reactant: C=C=CCC[C:1](F)([SH:2])[CH2:3]OC
product: C=C=CCC/[C:1](F)=[CH:3]\OC.[SH2:2]
bonds: broken C1–S2, C3–H4; formed S2–H4
barrier: 294 ± 3 kJ/mol
reaction energy: +94 ± 3 kJ/mol

reactant: C=[C:1]=[CH:2]CC[C:3](S)(COC)[F:4]
product: C=[C:1]([C@@H:2]1CC[C@:3]1(S)COC)[F:4]
bonds: broken C3–F4; formed C1–F4, C2–C3
barrier: 326 ± 9 kJ/mol
reaction energy: -46 ± 3 kJ/mol

reactant: C=C=CC[CH2:1][C:2](F)(COC)[SH:3]
product: C=C=CC[CH3:1].COC[C:2](F)=[S:3]
bonds: broken C1–C2, S3–H4; formed C1–H4
barrier: 329 ± 3 kJ/mol
reaction energy: +81 ± 3 kJ/mol

reactant: C=C=CCC[C:1](F)([SH:2])[CH2:3]OC
product: C=C=CCC[C:1](F)=[S:2].CO[CH3:3]
bonds: broken C1–C3, S2–H4; formed C3–H4
barrier: 338 ± 3 kJ/mol
reaction energy: +76 ± 3 kJ/mol

---

reactant: C#C[C:1](O)(C#[C:2]F)[O:3][NH2:4]
product: C#C[C:1](O)=C=[CH:2]F.[O:3]=[NH:4]
bonds: broken C1–O3, N4–H5; formed C2–H5
barrier: 161 ± 3 kJ/mol
reaction energy: +40 ± 3 kJ/mol

reactant: O[C:2](C#CF)(C#[CH:1])[O:3][NH2:4]
product: O[C:2](=C=[CH2:1])C#CF.[O:3]=[NH:4]
bonds: broken C2–O3, N4–H5; formed C1–H5
barrier: 183 ± 3 kJ/mol
reaction energy: +100 ± 3 kJ/mol

reactant: C#C[C:1](C#CF)([OH:2])[O:3]N
product: C#C[C:1](C#CF)=[O:2].N[OH:3]
bonds: broken C1–O3, O2–H4; formed O3–H4
barrier: 193 ± 3 kJ/mol
reaction energy: +36 ± 3 kJ/mol

reactant: C#C[C:1](ON)([OH:2])[C:3]#CF
product: C#C[C:1](ON)=[O:2].FC#[CH:3]
bonds: broken C1–C3, O2–H4; formed C3–H4
barrier: 269 ± 3 kJ/mol
reaction energy: -8 ± 3 kJ/mol

---

reactant: C[c:1]1c[s:2][n:3]c1F
product: C[C:1]1(C=[S:2])C(F)=[N:3]1
bonds: broken S2–N3; formed C1–N3
barrier: 328 ± 9 kJ/mol
reaction energy: +243 ± 2 kJ/mol

reactant: Cc1c(F)n[s:2][cH:1]1
product: Cc1c(F)n[sH+:2][c-:1]1
bonds: broken C1–H3; formed S2–H3
barrier: 354 ± 2 kJ/mol
reaction energy: +311 ± 2 kJ/mol

---

reactant: CC(C)[C@H](C)N[C@@H:1]([OH:2])[SH:3]
product: CC(C)C(C)N[CH:1]=[O:2].[SH2:3]
bonds: broken C1–S3, O2–H4; formed S3–H4
barrier: 89 ± 3 kJ/mol
reaction energy: -29 ± 3 kJ/mol

reactant: CC(C)[C@H](C)[NH:1][C@@H](O)[SH:2]
product: CC(C)[C@H](C)[NH2+:1][C@@H](O)[S-:2]
bonds: broken S2–H3; formed N1–H3
barrier: 110 ± 3 kJ/mol
reaction energy: +43 ± 3 kJ/mol

reactant: CC(C)[C@H](C)[NH:1][C@@H:2](O)[SH:3]
product: CC(C)C(C)/[N:1]=[CH:2]\O.[SH2:3]
bonds: broken N1–H4, C2–S3; formed S3–H4
barrier: 124 ± 3 kJ/mol
reaction energy: +34 ± 3 kJ/mol

reactant: CC(C)[C@H](C)N[C@@H:1]([OH:2])[SH:3]
product: CC(C)C(C)N[CH:1]=[S:3].[OH2:2]
bonds: broken C1–O2, S3–H4; formed O2–H4
barrier: 146 ± 3 kJ/mol
reaction energy: -22 ± 3 kJ/mol

reactant: CC(C)[C@H](C)[NH:1][C@H:2](S)[OH:3]
product: CC(C)C(C)[NH2:1].S[CH:2]=[O:3]
bonds: broken N1–C2, O3–H4; formed N1–H4
barrier: 148 ± 3 kJ/mol
reaction energy: +29 ± 3 kJ/mol

reactant: CC(C)[C@H](C)[NH:1][C@H:2](S)[OH:3]
product: CC(C)C(C)/[N:1]=[CH:2]/S.[OH2:3]
bonds: broken N1–H4, C2–O3; formed O3–H4
barrier: 244 ± 3 kJ/mol
reaction energy: +25 ± 3 kJ/mol

---

reactant: CC=[C:3]=C[CH2:4]S.OC1C[C:2]1=[NH:1]
product: C/C=[C:3](\C=[CH:4]\S)[NH:1][C@H:2]1C[C@H]1O
bonds: broken C4–H5; formed N1–C3, C2–H5
barrier: 118 ± 3 kJ/mol
reaction energy: -197 ± 3 kJ/mol

---

reactant: N/C(Br)=C(/CC=S)[O:3][C:2](=O)[NH2:1]
product: N/C(Br)=C(/CC=S)[OH:3].O=[C:2]=[NH:1]
bonds: broken N1–H4, C2–O3; formed O3–H4
barrier: 220 ± 3 kJ/mol
reaction energy: +68 ± 3 kJ/mol